Computed reactions, easiest found (gas phase, no zero-point energy; relative to separate molecules; products apart, ions in contact; machine-learned potential)

# CCN1OC(Cl)C(=O)C1=C=O
- CC/N=C(\C(=O)Cl)C(=O)C=O: Ea = 23.2 ± 0.8 kcal/mol; reaction energy -34.8 ± 0.8 kcal/mol

# C=C1NC(C)(C)C(C)(N)O1
- CC(=N)C(C)(C)NC(C)=O: Ea = 35.1 ± 0.7 kcal/mol; reaction energy -14.7 ± 0.7 kcal/mol
- C=C(O)NC(C)(C)C(C)=N: Ea = 46.6 ± 0.7 kcal/mol; reaction energy 11.6 ± 0.7 kcal/mol
- C=C(C)C(C)(N)OC(C)=N: Ea = 67.0 ± 0.7 kcal/mol; reaction energy 6.6 ± 0.7 kcal/mol
- C=C=NC(C)(C)C(C)(N)O: Ea = 79.6 ± 0.7 kcal/mol; reaction energy 19.4 ± 0.7 kcal/mol
- C=C(N=C(C)C)O[C-](C)[NH3+]: Ea = 81.7 ± 0.7 kcal/mol; reaction energy 77.5 ± 0.7 kcal/mol
- [CH-]=C1[NH2+]C(C)(C)C(C)(N)O1: Ea = 86.4 ± 0.7 kcal/mol; reaction energy 73.3 ± 0.7 kcal/mol  ([1,3] hydrogen shift)
- C.C=C1NC(C)(C)C(=N)O1: Ea = 100.2 ± 0.7 kcal/mol; reaction energy 12.4 ± 0.7 kcal/mol  (loss of methane)
- C=C(N=C(C)C)OC(C)N: Ea = 109.6 ± 0.7 kcal/mol; reaction energy 18.8 ± 0.7 kcal/mol

# NC1=N[C-]2N3N1[S+]23
- N[C]/N=C1\N=NS1: Ea = 18.7 ± 2.1 kcal/mol; reaction energy -60.8 ± 2.1 kcal/mol

# FCNN=S.N#C/N=C\Cl
- N=C(/N=C\Cl)S/N=N/CF: Ea = 14.6 ± 0.7 kcal/mol; reaction energy -14.9 ± 0.7 kcal/mol  (addition)
- FC/N=N/S.N#C/N=C\Cl: Ea = 35.3 ± 0.8 kcal/mol; reaction energy 2.4 ± 0.7 kcal/mol  (hydrogen shift, carried by another molecule)
- N=C=NC(Cl)N(CF)N=S: Ea = 42.9 ± 2.1 kcal/mol; reaction energy -10.7 ± 0.7 kcal/mol  (addition)
- FCN=[N+]=S.N#C[N-]CCl: Ea = 46.8 ± 2.1 kcal/mol; reaction energy 36.3 ± 2.1 kcal/mol  (hydrogen transfer between molecules)
- N=C=N[C@H](Cl)[C@@H](F)NN=S: Ea = 81.1 ± 0.7 kcal/mol; reaction energy -18.4 ± 0.7 kcal/mol  (addition)

# CCC(C)(C(=N)S)C(=O)S
- CCC(C)(C(=O)S)C(N)=S: Ea = 27.7 ± 0.7 kcal/mol; reaction energy -12.3 ± 0.7 kcal/mol  ([1,3] hydrogen shift)
- CC[C@]1(C)C(=N)S[C@@]1(O)S: Ea = 35.9 ± 0.7 kcal/mol; reaction energy 10.5 ± 0.7 kcal/mol
- CCC(C)(C#N)C(=O)S.S: Ea = 55.8 ± 0.7 kcal/mol; reaction energy 5.8 ± 0.7 kcal/mol  (loss of hydrogen sulfide)

# BC1OCC(Cl)=C1Cl
- BC1(Cl)COC=C1Cl: Ea = 17.1 ± 0.6 kcal/mol; reaction energy -2.5 ± 0.6 kcal/mol  ([1,3] shift of a group)
- ClC1C[O+]2[BH-]3C2C31Cl: Ea = 32.9 ± 0.6 kcal/mol; reaction energy 7.8 ± 0.6 kcal/mol
- B.Clc1cocc1Cl: Ea = 36.8 ± 0.6 kcal/mol; reaction energy 15.5 ± 0.6 kcal/mol
- Bc1occ(Cl)c1Cl.[H][H]: Ea = 48.4 ± 0.6 kcal/mol; reaction energy 5.2 ± 0.6 kcal/mol  (loss of hydrogen)

# N=C(S)Cl.NC1CC(=S)O1
- N[C@H]1C=C(S[C@@](N)(S)Cl)O1: Ea = 37.9 ± 0.7 kcal/mol; reaction energy 10.1 ± 0.7 kcal/mol  (addition)

# C=C=C=C1CN1.NC1C/C1=C\O
- C#C/C(=C1\CN1)[C@H](O)[C@H]1C[C@H]1N: Ea = 28.4 ± 0.8 kcal/mol; reaction energy -44.7 ± 0.8 kcal/mol  (addition)

# F[C@H]1O[C@@H](Cl)S1
- O=CF.S=CCl: Ea = 39.3 ± 0.4 kcal/mol; reaction energy -1.8 ± 0.4 kcal/mol  (retro-[2+2] cycloaddition)
- FC=S.O=CCl: Ea = 40.6 ± 0.4 kcal/mol; reaction energy 3.9 ± 0.4 kcal/mol  (retro-[2+2] cycloaddition)
- FC1O[CH-][S+]1Cl: Ea = 42.4 ± 0.4 kcal/mol; reaction energy 35.0 ± 0.4 kcal/mol  ([1,2] shift of a group)
- O=CSC(F)Cl: Ea = 80.0 ± 0.5 kcal/mol; reaction energy -11.0 ± 0.4 kcal/mol

# CCC(O)(Cl)NO
- CCC(=O)NO.Cl: Ea = 9.8 ± 0.5 kcal/mol; reaction energy -0.4 ± 0.5 kcal/mol  (loss of hydrogen chloride)
- CC/C(O)=N/O.Cl: Ea = 18.6 ± 0.5 kcal/mol; reaction energy 1.1 ± 0.5 kcal/mol  (loss of hydrogen chloride)
- CC/C(Cl)=[NH+]\[O-].O: Ea = 44.9 ± 0.5 kcal/mol; reaction energy 20.8 ± 0.5 kcal/mol  (loss of water)
- CCNC(=O)Cl.O: Ea = 59.6 ± 0.5 kcal/mol; reaction energy -40.8 ± 0.5 kcal/mol  (loss of water)
- CC/C(Cl)=N\O.O: Ea = 64.1 ± 0.5 kcal/mol; reaction energy 9.6 ± 0.5 kcal/mol  (loss of water)

# NC(=O)COS(=O)(=O)O
- NC(=O)C[OH+]S(=O)(=O)[O-]: Ea = 41.2 ± 0.6 kcal/mol; reaction energy 15.4 ± 0.6 kcal/mol  ([1,3] hydrogen shift)
- N=C(O)COS(=O)(=O)O: Ea = 56.5 ± 0.6 kcal/mol; reaction energy 16.6 ± 0.6 kcal/mol  ([1,3] hydrogen shift)
- O=C1COS(=O)(O)(O)N1: Ea = 63.6 ± 0.7 kcal/mol; reaction energy 46.5 ± 0.6 kcal/mol
- N/C(O)=C\OS(=O)(=O)O: Ea = 70.8 ± 0.6 kcal/mol; reaction energy 28.7 ± 0.6 kcal/mol  ([1,3] hydrogen shift)
- N=C1COS(=O)(O)(O)O1: Ea = 76.8 ± 0.7 kcal/mol; reaction energy 58.5 ± 0.6 kcal/mol
- COS(=O)(=O)O.N=C=O: Ea = 96.8 ± 0.7 kcal/mol; reaction energy 20.0 ± 0.6 kcal/mol  (loss of isocyanic acid)

# C=C(O)C(OC)/C(C)=C/Br
- C/C(O)=C/C(C)=C/Br.C=O: Ea = 51.5 ± 0.7 kcal/mol; reaction energy 7.0 ± 0.7 kcal/mol  (loss of formaldehyde)
- C=C1[C@H](Br)[C@@](C)(O)[C@H]1OC: Ea = 59.4 ± 2.2 kcal/mol; reaction energy 4.5 ± 0.7 kcal/mol
- COC(C(C)=O)/C(C)=C/Br: Ea = 61.0 ± 0.7 kcal/mol; reaction energy -10.3 ± 0.7 kcal/mol  ([1,3] hydrogen shift)
- CO[C@H]1C(=O)C[C@@H](Br)[C@@H]1C: Ea = 66.2 ± 2.1 kcal/mol; reaction energy -26.2 ± 0.7 kcal/mol
- CC#CBr.CO/C=C(\C)O: Ea = 79.3 ± 0.7 kcal/mol; reaction energy 45.9 ± 0.7 kcal/mol
- C#CO.CO/C=C(/C)CBr: Ea = 81.1 ± 0.7 kcal/mol; reaction energy 47.8 ± 0.7 kcal/mol